Easiest reactions found, calculated (gas phase, electronic energies; products apart; from a machine-learned potential, ±0.6 kcal/mol)

Start: CC#CC(CC)N=O
  C=C.CC#C/C=N/O   ΔE = 11 kcal/mol, barrier 47 kcal/mol
  CC#C/C(CC)=N/O   ΔE = -19 kcal/mol, barrier 62 kcal/mol
Start: CN(C)CBC(F)(F)F
  BC(F)(F)F.CN1CC1   ΔE = 40 kcal/mol, barrier 55 kcal/mol
  CN1CBC(F)(F)C1.F   ΔE = 6 kcal/mol, barrier 60 kcal/mol
  CN1CBC1.FC(F)F   ΔE = 25 kcal/mol, barrier 61 kcal/mol
Start: CC(=O)CC(C)N=O
  CC1=NOC(C)(O)C1   ΔE = -24 kcal/mol, barrier 33 kcal/mol
  C/C([O-])=C/C(C)[NH+]=O   ΔE = 27 kcal/mol, barrier 43 kcal/mol
  CC(=O)C/C(C)=N/O   ΔE = -17 kcal/mol, barrier 67 kcal/mol
  C=C(O)CC(C)N=O   ΔE = 13 kcal/mol, barrier 71 kcal/mol
  C/C(O)=C/C(C)N=O   ΔE = 8 kcal/mol, barrier 73 kcal/mol